C[Si](C)(C)/C=C/CCl with 6 partners: lowest calculated barriers found (electronic energies, gas phase; relative to the pair in contact; products in contact; ±3 kJ/mol)

| partner | products | barrier (kJ/mol) | reaction energy (kJ/mol) |
|---|---|---|---|
| methoxymethyl cation | C=[O+]CC(CCl)C[Si](C)(C)C | 23 | -78 |
| acetylium | CC(=O)Cl.[CH2+]/C=C/[Si](C)(C)C | 31 | 23 |
| nitronium | C[N+](=O)O[Si](C)(C)/C=C/CCl | 54 | -321 |
| cyanide | C[Si](C)(C)/C=C/CC#N.[Cl-] | 61 | -150 |
| borohydride | B.C/C=C/[Si](C)(C)C.[Cl-] | 71 | -52 |
| dihydrogen phosphate | C=CC(OP(=O)(O)O)[Si](C)(C)C.[Cl-] | 89 | -9 |